Computed reactions, easiest found (electronic energies, gas phase; products apart; closed-shell steps only; ±0.5 kcal/mol)

reaction, reaction energy, barrier (kcal/mol)
NC1C=NCCO1 >> C=N/C=C/N.C=O  +31.3  47.7
NC1C=NCCO1 >> C1=COCC=N1.N  +16.2  55.9
NC1C=NCCO1 >> N=C/C=N\CCO  +12.5  59.3
NC1C=NCCO1 >> C=C/N=C\C(N)O  +12.2  74.1
NC1C=NCCO1 >> NCC/N=C\C=O  +11.1  76.5
CN1C[C@](C)(CCl)C[C@H]1N >> CNCC(C)(CCl)CC=N  +14.0  57.0
CN1C[C@](C)(CCl)C[C@H]1N >> CN(C=N)CC(C)(C)CCl  +4.3  100.5
C#C/N=C(/Cl)N(C)C >> CC=C=N/C(Cl)=N/C  -17.1  70.1
OCCC/C(Cl)=C/S >> Cl.OCCCC=C=S  +21.7  64.3
OCCC/C(Cl)=C/S >> S[C@H]1OCCC[C@@H]1Cl  -9.7  70.3